Easiest reactions found, calculated (gas phase, no zero-point energy; relative to separate molecules; from a machine-learned potential, ±0.6 kcal/mol)

reaction, reaction energy, barrier (kcal/mol)
CPCC=O.S=C1C=C1>>C[PH](=CC=C=S)CC=O  -14.9  11.5
CPCC=O.S=C1C=C1>>CPC[C@@H]1O[C@@H]2C=C2S1  2.2  16.0
CPCC=O.S=C1C=C1>>CPCC(O)SC1=C=C1  10.5  28.0
CPCC=O.S=C1C=C1>>CP/C=C\OC1CC1=S  -7.0  35.8
CPCC=O.S=C1C=C1>>CPC[C@@H]1OSC2=C[C@H]21  11.4  37.0
CPCC=O.S=C1C=C1>>CP/C=C\OC1(S)C=C1  3.9  37.3
CPCC=O.S=C1C=C1>>CPCC(=O)SC1=CC1  -23.2  40.6